Isomers, calculated energies in kJ/mol (electronic energies, gas phase; best shapes found; ±3 kJ/mol)

C[C@@]1(CO)C[Si@@H](Cl)COC1=O  0
C[C@]1(CO)C(=O)OC[SiH2][C@@H]1Cl  194
C[C@]1([C@@H](Cl)[SiH2]CO)COC1=O  228
C=[SiH][C@H](Cl)[C@@](C)(CO)C(=O)O  244
C[C@@](C=O)(CO)[C@@H](Cl)[SiH2]C=O  269
C[C@]12CO[C@]1(O)OC[SiH2][C@@H]2Cl  277